[R]CN=C=N with cyanide (addition): calculated barriers for 5 substituents R (electronic energies, gas phase; relative to the pair in contact; lowest routes found; ±0.6 kcal/mol)

R = formyl: N=C=NCC=O.[C-]#N → N#C/C([NH-])=N\CC=O

| R | barrier (kcal/mol) | reaction energy (kcal/mol) |
|---|---|---|
| cyano | 7.0 | -12.8 |
| formyl | 7.0 | -11.9 |
| 2-thienyl | 11.9 | -12.4 |
| amino | 13.0 | -4.1 |
| methoxymethyl | 20.6 | -5.2 |